[1,4] shift of a group, calculated reaction energy and barrier (electronic energies, gas phase; closed-shell steps only; machine-learned potential)

reaction energy, barrier in kJ/mol
[O-]/[O+]=C\Oc1ccccc1 → O=COOc1ccccc1: -189 ± 2, 59 ± 2
[O-]/[O+]=C\C1CO1 → C1=COOCO1: -186 ± 1, 128 ± 1
C=C=C(CC)SNO → C=C(O)[C-](CC)[S+]=N: -173 ± 2, 208 ± 3
CC/C=[O+]\[O-] → C=COOC: -54 ± 1, 216 ± 1
CC(=O)/C=[O+]\[O-] → COOC=C=O: -25 ± 1, 229 ± 2
[O-]/[O+]=C\c1ccco1 → O=Cc1ccc[o+]1[O-]: 136 ± 2, 245 ± 9